Computed reactions, easiest found (electronic energies, gas phase; products apart; ±0.03 eV)

reactant: CPC(O)(F)S/C(N)=C/O
product: CPC(=O)F.NC(=S)CO
barrier: 0.89 eV
reaction energy: -0.46 eV

reactant: CPC(O)(F)S/C(N)=C/O
product: CPC(=O)S/C(N)=C/O.F
barrier: 1.44 eV
reaction energy: -0.14 eV

reactant: CPC(O)(F)S/C(N)=C/O
product: CPC(=O)F.N/C(S)=C\O
barrier: 1.88 eV
reaction energy: 0.13 eV

reactant: CPC(O)(F)S/C(N)=C/O
product: C/P=C(\O)S/C(N)=C/O.F
barrier: 2.16 eV
reaction energy: 0.49 eV

* * *

reactant: CN/C(=C(\C)N)N(C)O
product: C/N=C(\NC)C(C)=N.O
barrier: 1.01 eV
reaction energy: -1.59 eV

reactant: CN/C(=C(\C)N)N(C)O
product: CN/C(C(C)N)=[N+](\C)[O-]
barrier: 1.57 eV
reaction energy: -0.07 eV

reactant: CN/C(=C(\C)N)N(C)O
product: [CH2-]/C([NH3+])=C(\NC)N(C)O
barrier: 3.25 eV
reaction energy: 2.22 eV

* * *

reactant: C=C1NC(N)(OC)CO1
product: C=C1NC(=N)CO1.CO
barrier: 2.03 eV
reaction energy: 0.43 eV

reactant: C=C1NC(N)(OC)CO1
product: C=C1N=C(OC)CO1.N
barrier: 2.15 eV
reaction energy: 0.18 eV

reactant: C=C1NC(N)(OC)CO1
product: COC(=N)COC(C)=N
barrier: 2.17 eV
reaction energy: -0.45 eV

reactant: C=C1NC(N)(OC)CO1
product: C=C(N)OCC(=N)OC
barrier: 2.62 eV
reaction energy: 0.09 eV

reactant: C=C1NC(N)(OC)CO1
product: COC1(N)COC(C)=N1
barrier: 2.97 eV
reaction energy: -0.62 eV

reactant: C=C1NC(N)(OC)CO1
product: C=C1NC(OC)=CO1.N
barrier: 3.36 eV
reaction energy: 1.01 eV

reactant: C=C1NC(N)(OC)CO1
product: C=C=NC(N)(CO)OC
barrier: 3.38 eV
reaction energy: 0.88 eV

* * *

reactant: OCC(O)(S)Cl
product: Cl.O=C(S)CO
barrier: 0.88 eV
reaction energy: 0.00 eV

reactant: OCC(O)(S)Cl
product: Cl.OCC(O)=S
barrier: 0.98 eV
reaction energy: 0.18 eV

reactant: OCC(O)(S)Cl
product: O=C(Cl)CO.S
barrier: 1.92 eV
reaction energy: 0.13 eV

reactant: OCC(O)(S)Cl
product: O.OCC(=S)Cl
barrier: 1.94 eV
reaction energy: 0.44 eV